Easiest reactions found, calculated (gas phase, no zero-point energy; closed-shell steps only; ±2 kJ/mol)

# C=C(CO)CCP

| product | reaction energy (kJ/mol) | barrier (kJ/mol) | kind |
|---|---|---|---|
| OCC1CCPC1 | -89 | 236 |  |
| CC1(CCP)CO1 | 25 | 278 |  |
| CC1(CO)CCP1 | -28 | 307 |  |